Loss of carbon dioxide, calculated reaction energy and barrier (gas phase, no zero-point energy; products apart; closed-shell steps only; ±3 kJ/mol)

reaction energy, barrier in kJ/mol
C=CC(=S)OC(N)=O | NCC=C=S.O=C=O | +22 | 183
CCCC(=C=CF)C(=O)O | CCCC#CCF.O=C=O | -29 | 184
C#CNNC(=O)O | C#CNN.O=C=O | -1 | 193
CCCC(=C=CF)C(=O)O | CCCC=C=CF.O=C=O | -16 | 297
CCNC(CC)CC(=O)O | CCNC(C)CC.O=C=O | -18 | 316
C=C=C=C(C)OCC(=O)O | C=C=C=C(C)OC.O=C=O | -29 | 332
CC(CC(=O)O)/N=C\N | CC(C)/N=C\N.O=C=O | -6 | 336